Easiest reactions found, calculated (gas phase, electronic energies; products apart; closed-shell steps only; machine-learned potential)

Start: C#CCC(CN)CC=O

| product | barrier (kcal/mol) | reaction energy (kcal/mol) |
|---|---|---|
| NC[C@@H]1C=C=C[C@H](O)C1 | 56.2 ± 0.6 | 18.2 ± 0.6 |
| NC[C@@H]1C=C=C[C@@H](O)C1 | 56.3 ± 0.6 | 18.3 ± 0.6 |
| C=C1CC(CN)C=CO1 | 66.2 ± 2.1 | -19.3 ± 0.6 |

Start: C=C(C)C(CN)CC1CC1

| product | barrier (kcal/mol) | reaction energy (kcal/mol) |
|---|---|---|
| C=N.CC(C)=CCC1CC1 | 49.4 ± 0.7 | 21.2 ± 0.7 |
| C=CCCC(CN)C(=C)C | 71.0 ± 2.1 | -6.8 ± 0.7 |
| C=C(C)C(CN)C/C=C/C | 73.1 ± 2.1 | -8.2 ± 0.7 |
| C=C(C)CCC1CC1.C=N | 106.5 ± 0.7 | 21.9 ± 0.7 |

Start: C=CCCC(CN)CCO

| product | barrier (kcal/mol) | reaction energy (kcal/mol) |
|---|---|---|
| C=CCCC(C=C)CN.O | 71.2 ± 0.7 | 11.2 ± 0.7 |
| C=CCCC(=C)CCO.N | 74.5 ± 0.7 | 12.5 ± 0.7 |
| C=CCC/C=C/CO.CN | 84.0 ± 2.1 | 23.4 ± 0.7 |
| C=CCCC(C)CN.C=O | 94.9 ± 0.7 | 17.9 ± 0.7 |
| C=CCCCCCO.C=N | 105.6 ± 0.7 | 21.6 ± 0.7 |
| C=CCC.NC/C=C/CO | 113.0 ± 0.7 | 22.2 ± 0.7 |

Start: C=CCC(CN)CCC(=O)O

| product | barrier (kcal/mol) | reaction energy (kcal/mol) |
|---|---|---|
| O=C(O)CCC1CCCNC1 | 58.0 ± 0.8 | -16.6 ± 0.8 |
| C=CC.NC/C=C/CC(=O)O | 59.3 ± 0.8 | 22.4 ± 0.8 |
| C=C(O)O.C=CCC(=C)CN | 71.2 ± 0.8 | 47.6 ± 0.8 |
| C=CCC(CN)CC=C=O.O | 78.3 ± 0.8 | 38.0 ± 0.8 |
| C[C@@H]1C[C@@H](CN)C[C@H]1C(=O)O | 79.5 ± 0.8 | -18.6 ± 0.8 |
| C=CC(=O)O.C=CCCCN | 100.0 ± 0.8 | 24.1 ± 0.8 |